Calculated reactions, lowest barriers found (gas phase, no zero-point energy; products apart; closed-shell steps only; machine-learned potential)

Reactions of CC(=N)C1=C(Br)CCC1

| product | barrier (kcal/mol) | reaction energy (kcal/mol) | kind |
|---|---|---|---|
| N=C1C[C@]12CCC[C@@H]2Br | 83.5 ± 2.1 | 23.7 ± 0.7 |  |
| CC1=N[C@]12CCC[C@@H]2Br | 89.6 ± 0.7 | 17.9 ± 0.6 |  |
| BrC1=CCCC1.CC#N | 98.9 ± 0.7 | 7.9 ± 0.6 |  |
| C.N#CC1=C(Br)CCC1 | 102.0 ± 0.7 | 4.4 ± 0.6 | loss of methane |

Reactions of B[C@H]1C[C@]1(C)CC

| product | barrier (kcal/mol) | reaction energy (kcal/mol) | kind |
|---|---|---|---|
| B=CC(C)(C)CC | 44.3 ± 0.6 | 14.2 ± 0.5 |  |
| B=CCC(C)CC | 44.4 ± 0.6 | 15.6 ± 0.5 |  |
| BCCC(=C)CC | 69.8 ± 0.5 | 0.2 ± 0.5 |  |

Reactions of C=C1CC(C(=C)C)=C=N1

| product | barrier (kcal/mol) | reaction energy (kcal/mol) | kind |
|---|---|---|---|
| C=C1CC2=C(C)CC2=N1 | 11.2 ± 2.1 | -35.0 ± 2.1 | ring closure (ring of 4) |
| C=C/C=C(\C#N)C(=C)C | 43.8 ± 2.1 | -64.2 ± 2.1 |  |

Reactions of C[C@H]1CC(F)(F)ON[C@@]1(C)N

| product | barrier (kcal/mol) | reaction energy (kcal/mol) | kind |
|---|---|---|---|
| CC1=NOC(F)(F)CC1C.N | 53.0 ± 0.8 | 7.4 ± 0.8 | loss of ammonia |
| C[C@H]1CC(F)(F)O[N-][C@@]1(C)[NH3+] | 54.5 ± 0.8 | 52.3 ± 0.8 | [1,3] hydrogen shift |
| C/C(N)=C(\C)CC(F)(F)ON | 72.0 ± 0.8 | 13.0 ± 0.8 |  |
| CCCC(F)(F)O/N=C(/C)N | 89.3 ± 0.8 | -3.1 ± 0.8 |  |
| CCCC(F)(F)ONC(C)=N | 102.0 ± 0.8 | 9.1 ± 0.8 |  |

Reactions of CC1CCC[SiH2]C1(N)N

| product | barrier (kcal/mol) | reaction energy (kcal/mol) | kind |
|---|---|---|---|
| CC1CCC[SiH2]C1=N.N | 57.8 ± 0.6 | 10.3 ± 0.6 | loss of ammonia |
| C/C=C/CC[SiH2][C-](N)[NH3+] | 87.0 ± 0.6 | 72.8 ± 0.6 |  |
| CCCCC[SiH2]C(=N)N | 87.8 ± 0.6 | 4.5 ± 0.6 |  |

Reactions of NC1=CN(N)OCO1

| product | barrier (kcal/mol) | reaction energy (kcal/mol) | kind |
|---|---|---|---|
| C=O.N/N=C/C(N)=O | 4.6 ± 0.6 | -36.5 ± 0.6 | retro-[4+2] cycloaddition |

Reactions of COC(=C=C(C)C(C)O)C=N

| product | barrier (kcal/mol) | reaction energy (kcal/mol) | kind |
|---|---|---|---|
| CO/C(=C/N)C1=C(C)C1(C)O | 64.7 ± 0.8 | 12.4 ± 0.8 |  |
| CO/C(C=N)=C\[C@]1(C)O[C@H]1C | 67.6 ± 0.8 | 1.0 ± 0.8 |  |
| CC=C=C(C=N)OC.CC=O | 86.3 ± 0.8 | 18.9 ± 0.8 | loss of acetaldehyde |
| COC1=C[C@](C)([C@@H](C)O)N=C1 | 95.5 ± 0.8 | -29.2 ± 0.8 |  |
| C#N.COC=C=C(C)C(C)O | 107.6 ± 2.1 | 15.3 ± 0.8 | loss of hydrogen cyanide |
| C=N.COC1=C=C(C)C(C)O1 | 115.4 ± 0.8 | 36.3 ± 0.8 |  |

Reactions of C/N=C(\Cl)O/C=N\N

| product | barrier (kcal/mol) | reaction energy (kcal/mol) | kind |
|---|---|---|---|
| C/N=C(\Cl)[NH2+]/N=C\[O-] | 29.9 ± 0.6 | 8.1 ± 0.6 | [1,4] shift of a group |
| CNC(=O)Cl.[C-]#[N+]N | 38.8 ± 0.6 | 10.6 ± 0.6 |  |
| CN[C@]1(Cl)O[C@@H]1N=N | 41.9 ± 0.6 | 24.7 ± 0.6 |  |

Reactions of NC(=O)C1CC(=S)N=C(O)C1

| product | barrier (kcal/mol) | reaction energy (kcal/mol) | kind |
|---|---|---|---|
| NC(=O)C1CC(=O)NC(=S)C1 | 30.2 ± 0.8 | -16.7 ± 0.8 | [1,3] hydrogen shift |
| N=C=O.OC1=NC(=S)CCC1 | 87.5 ± 0.8 | 17.1 ± 0.8 | loss of isocyanic acid |

Reactions of C=C1S[C@H]([SiH2]C)[C@@H](O)CC1=O

| product | barrier (kcal/mol) | reaction energy (kcal/mol) | kind |
|---|---|---|---|
| C=C(O)C(=C)SC(C=O)[SiH2]C | 41.5 ± 0.8 | 18.1 ± 0.8 |  |
| C[Si@H]1CC2=C(O)C[C@H](O)[C@@H]1S2 | 58.1 ± 0.8 | 2.1 ± 0.8 |  |
| C[SiH2]/C=C(\O)CC(=O)C(C)=S | 61.5 ± 0.8 | 8.0 ± 0.8 |  |
| C=C1SC([SiH2]C)=CCC1=O.O | 63.3 ± 0.8 | 7.5 ± 0.8 | loss of water |
| C[SiH2][C@@H]1[C@@H](O)CC(=O)[C@@]12CS2 | 71.4 ± 2.1 | -1.9 ± 0.8 |  |
| C=C(SC[SiH2]C)C(=O)CC=O | 86.8 ± 0.8 | 11.4 ± 0.8 |  |

Reactions of C[C@](F)(CN)C[Si@@H](N)F

| product | barrier (kcal/mol) | reaction energy (kcal/mol) | kind |
|---|---|---|---|
| C/C(=C\[SiH](N)F)CN.F | 52.7 ± 0.6 | 17.8 ± 0.6 | loss of hydrogen fluoride |
| CC(C)(F)CN[SiH](N)F | 54.6 ± 0.6 | -18.5 ± 0.6 |  |
| C/C(=C/N)C[SiH](N)F.F | 59.1 ± 0.6 | 12.1 ± 0.6 | loss of hydrogen fluoride |
| C=C(CN)C[SiH](N)F.F | 59.2 ± 0.6 | 16.9 ± 0.6 | loss of hydrogen fluoride |

Reactions of C=CNC(=O)C(C)F

| product | barrier (kcal/mol) | reaction energy (kcal/mol) | kind |
|---|---|---|---|
| C/C=[NH+]\C([O-])=C(\C)F | 72.4 ± 0.6 | 41.2 ± 0.6 | [1,5] hydrogen shift |
| C=CN/C(O)=C(/C)F | 74.1 ± 0.6 | 29.1 ± 0.6 | [1,3] hydrogen shift |
| C#C.CC(F)C(=N)O | 75.3 ± 0.6 | 49.5 ± 0.6 | loss of acetylene |
| C/C=N/C(=O)C(C)F | 77.2 ± 0.6 | 8.8 ± 0.6 | [1,3] hydrogen shift |
| C/C=N\C(=O)C(C)F | 85.1 ± 0.6 | 9.5 ± 0.6 |  |